Calculated reactions, lowest barriers found (electronic energies, gas phase; products apart, ions in contact; ±2 kJ/mol)

{
  "reactant": "CCC(C)(Cl)NC",
  "reactions_kj_mol": [
    {
      "product": "CC/C(C)=[NH+]\\C.[Cl-]",
      "barrier": 72,
      "reaction_energy": 21,
      "type": "dissociation"
    },
    {
      "product": "C=C(CC)NC.Cl",
      "barrier": 103,
      "reaction_energy": 86,
      "type": "loss of hydrogen chloride"
    },
    {
      "product": "CNC(C)(C)CCl",
      "barrier": 252,
      "reaction_energy": 28
    },
    {
      "product": "C=C(Cl)CC.CN",
      "barrier": 327,
      "reaction_energy": 111,
      "type": "loss of methylamine"
    }
  ]
}


{
  "reactant": "C/C=C(/[SiH3])C(C)=O",
  "reactions_kj_mol": [
    {
      "product": "C=C/C([SiH3])=C(/C)O",
      "barrier": 131,
      "reaction_energy": 31,
      "type": "[1,5] hydrogen shift"
    },
    {
      "product": "C=C(O)/C([SiH3])=C\\C",
      "barrier": 278,
      "reaction_energy": 45,
      "type": "[1,3] hydrogen shift"
    },
    {
      "product": "CC1=C([SiH3])CCO1",
      "barrier": 279,
      "reaction_energy": -3
    }
  ]
}


{
  "reactant": "CSC1CN=C=NN1",
  "reactions_kj_mol": [
    {
      "product": "C=NC#N.CSC=N",
      "barrier": 62,
      "reaction_energy": -144,
      "type": "retro-[4+2] cycloaddition"
    },
    {
      "product": "C=CSC.N#CN=N",
      "barrier": 151,
      "reaction_energy": -17,
      "type": "retro-[4+2] cycloaddition"
    }
  ]
}


{
  "reactant": "CC[C@H]1B(N)[C@H]1C",
  "reactions_kj_mol": [
    {
      "product": "C/C=C/C(C)BN",
      "barrier": 140,
      "reaction_energy": -68
    },
    {
      "product": "C=CC(BN)CC",
      "barrier": 151,
      "reaction_energy": -61
    },
    {
      "product": "CCC(B=N)CC",
      "barrier": 258,
      "reaction_energy": -57
    },
    {
      "product": "CCCC(C)B=N",
      "barrier": 260,
      "reaction_energy": -43
    }
  ]
}